Loss of carbon monoxide: 6 computed examples (electronic energies, gas phase; products apart; closed-shell steps only; from a machine-learned potential)

reaction energy, barrier in eV
- CC1CCCNOC1=O → CC1CCCNO1.[C-]#[O+]: 0.78 ± 0.03, 4.47 ± 0.03
- CN(C)OC(=C=O)CO → CN(C)OC1CO1.[C-]#[O+]: 0.09 ± 0.03, 2.84 ± 0.03
- BN(O)C(=C=O)C(C)C=C → BN(O)/C=C(/C)C=C.[C-]#[O+]: -0.38 ± 0.03, 3.13 ± 0.03
- NC(N)=NC(=O)C=O → NC(N)N=C=O.[C-]#[O+]: 0.43 ± 0.02, 2.26 ± 0.02
- O=C[C@]1(F)C=C[C@@H]1F → FC1=CCC1F.[C-]#[O+]: -0.07 ± 0.02, 2.12 ± 0.02
- O=C1SCC(F)(Br)S1 → FC1(Br)CSS1.[C-]#[O+]: 1.17 ± 0.02, 3.13 ± 0.09